Calculated reactions, lowest barriers found (gas phase, electronic energies; relative to separate molecules; from a machine-learned potential, ±3 kJ/mol)

Start: CCC1C=C1.[C-]#[N+]C(=O)SN

| product | barrier (kJ/mol) | reaction energy (kJ/mol) |
|---|---|---|
| [C-]#[N+]C(=O)[C@H]1[C@@H](CC)[C@H]1[NH2+][S-] | 124 | -128 |
| [CH]N(C(=O)SN)C1C=C1CC | 150 | +2 |